Lowest calculated barriers found (gas phase, no zero-point energy; products apart; closed-shell steps only; machine-learned potential)

# COOC(C)O

| product | barrier (kJ/mol) | reaction energy (kJ/mol) | kind |
|---|---|---|---|
| CC=O.COO | 206 ± 1 | 73 ± 1 | loss of acetaldehyde |
| C=CO.COO | 274 ± 1 | 112 ± 1 |  |


# CCC(=O)C(C)N(C)N

| product | barrier (kJ/mol) | reaction energy (kJ/mol) | kind |
|---|---|---|---|
| CC/C(O)=C(\C)N(C)N | 216 ± 3 | 39 ± 3 |  |
| C/C=N\C.CCC(N)=O | 248 ± 3 | -74 ± 3 |  |
| C=NC(C)C(=O)CC.N | 302 ± 3 | -38 ± 3 | loss of ammonia |
| C/C=C(\O)C(C)N(C)N | 317 ± 3 | 37 ± 3 | [1,3] hydrogen shift |


# CC1(N)NNC1=N

| product | barrier (kJ/mol) | reaction energy (kJ/mol) | kind |
|---|---|---|---|
| CC1(N)NN=C1N | 274 ± 2 | -9 ± 2 | [1,3] hydrogen shift |
| CC(=N)C(=[NH2+])N[NH-] | 290 ± 2 | 16 ± 2 |  |
| CC(N)NNC#N | 362 ± 2 | -19 ± 2 |  |


# C=C1C=CC[Si]1(N)O

| product | barrier (kJ/mol) | reaction energy (kJ/mol) | kind |
|---|---|---|---|
| C=C/C=C\C[Si](N)=O | 234 ± 2 | 114 ± 2 |  |
| C[C@]12C=CC[Si@@]1(N)O2 | 263 ± 2 | 152 ± 2 |  |
| C=C/C=C1/C[Si]1(N)O | 294 ± 3 | 180 ± 2 | [1,5] shift of a group |
| C=C/C=C\C[Si](=N)O | 306 ± 2 | 180 ± 2 |  |
| C[C@]12C=CC[Si@@]1(O)N2 | 311 ± 2 | 158 ± 2 |  |
| CC1=CC=C[Si]1(N)O | 321 ± 3 | 10 ± 2 | [1,5] hydrogen shift |
| N[Si@]1(O)C[C@H]2C=C1C2 | 363 ± 3 | 278 ± 2 | ring closure (ring of 4) |
| O[Si]12CCC=C1CN2 | 428 ± 2 | 141 ± 2 |  |


# C=C1NCOC(=O)C1C

| product | barrier (kJ/mol) | reaction energy (kJ/mol) | kind |
|---|---|---|---|
| C=NC(=C)C(C)C(=O)O | 184 ± 3 | 33 ± 3 |  |
| CC1=NCOC(=O)C1C | 268 ± 3 | -24 ± 3 | [1,3] hydrogen shift |
| C=C(NCO)C(C)=C=O | 315 ± 3 | 119 ± 3 |  |
| C[C@]12C[C@H]1C(=O)OCN2 | 341 ± 9 | 35 ± 3 |  |
| C=O.CC1C(=N)CC1=O | 352 ± 3 | 191 ± 3 | loss of formaldehyde |
| C=C1[C@H](C)[C@@]2(O)OCN12 | 399 ± 3 | 195 ± 3 |  |


# C=C(C#CC1CO1)CC

| product | barrier (kJ/mol) | reaction energy (kJ/mol) | kind |
|---|---|---|---|
| C=C(C#CCC=O)CC | 209 ± 8 | -98 ± 2 |  |
| C=C(CC)C1=C=CCO1 | 266 ± 2 | 35 ± 2 | [1,3] shift of a group |
| C=C(C#CC(C)=O)CC | 272 ± 9 | -121 ± 2 |  |
| C=C(C=C=CC=O)CC | 355 ± 2 | -118 ± 2 |  |